Partners for COCOCN(C)C: lowest computed barriers found (gas phase, electronic energies; reactants and products apart; closed-shell steps only; ±0.7 kcal/mol)

| partner | products | barrier (kcal/mol) | reaction energy (kcal/mol) |
|---|---|---|---|
| hydrogen cyanide | C=N.COCO[C]N(C)C | 65 | 31 |
| hydroxyborane | C.CN(C)COCOBO | 65 | -53 |
| vinyl alcohol | CCO.COCO[C]N(C)C | 66 | 14 |
| borane | B.C=O.COCN(C)C | 69 | 17 |
| hydrogen sulfide | CNCOCOC.CS | 69 | 1 |
| methylamine | CN(C)CO.C[NH2+][CH-]OC | 71 | 60 |